Isomers by computed energy, kcal/mol (gas phase, no zero-point energy; best shapes found; machine-learned potential, ±0.5 kcal/mol)

| isomer | energy |
|---|---|
| NC1C=CCN=C1 | 0 |
| C=C1CN=CC1N | 2 |
| C#CC1CNCN1 | 29 |
| C=NCC=C=CN | 35 |
| C#CC(N)CN=C | 36 |
| C=N[C@H]1C(=C)[C@@H]1N | 42 |
| C=NCC1=CC1N | 54 |

| isomer | energy |
|---|---|
| CCCC1=CCOC1(C)O | 0 |
| CCC/C(=C/CO)C(C)=O | 6 |
| CCC[C@]12CCO[C@@]1(C)O2 | 9 |

| isomer | energy |
|---|---|
| C[C@H]1N[C@@](F)(S)CO1 | 0 |
| C/C=N/C(F)(S)CO | 7 |
| C[C@H]1[NH2+][C@@](F)([S-])CO1 | 19 |

| isomer | energy |
|---|---|
| C[C@]1(Br)C[C@@](N)(CF)CCO1 | 0 |
| CC(=O)CC(N)(CF)CCBr | 2 |
| CC(C)(Br)OCCC(=N)CF | 15 |
| CCOC(C)(Br)CC(=N)CF | 15 |
| C/C(Br)=C\C(N)(CF)CCO | 21 |